Calculated reactions, lowest barriers found (gas phase, no zero-point energy; products apart, ions in contact; from a machine-learned potential, ±0.5 kcal/mol)

Start: CCC(C=N)NN

| product | barrier (kcal/mol) | reaction energy (kcal/mol) | kind |
|---|---|---|---|
| CC/C=C/N.N=N | 38.1 | +20.9 |  |
| C=C.N/C=C\NN | 60.4 | +29.6 | loss of ethylene |
| CCC(=N)C=N.N | 63.0 | -14.8 | loss of ammonia |
| CC[C@@H]1NN[C@H]1N | 66.7 | +7.0 |  |
| CCC1CNNN1 | 87.3 | +8.8 |  |


Start: CC(O)C(=[NH2+])O

| product | barrier (kcal/mol) | reaction energy (kcal/mol) | kind |
|---|---|---|---|
| CC1OC1=[NH2+].O | 51.1 | +35.4 | loss of water |
| CC(N)C#[O+].O | 57.2 | +30.3 | loss of water |
| CC(O)C([NH3+])=O | 61.4 | +15.1 | [1,3] hydrogen shift |
| CC(O)C(=N)[OH2+] | 64.5 | +43.6 | [1,3] hydrogen shift |
| C.NC(=O)C=[OH+] | 69.0 | +46.9 | loss of methane |


Start: COC#CSP(F)C(=N)OC

| product | barrier (kcal/mol) | reaction energy (kcal/mol) | kind |
|---|---|---|---|
| COC(=C=S)N/C(OC)=P/F | 28.0 | +15.1 | [3,3] sigmatropic shift |
| C=[O+]/[C-]=C/SP(F)C(=N)OC | 63.6 | +41.1 | [1,4] hydrogen shift |